Easiest reactions found, calculated (gas phase, no zero-point energy; products apart; ±0.5 kcal/mol)

# CC(=[N+]=[N-])S(C)=O

| product | reaction energy (kcal/mol) | barrier (kcal/mol) |
|---|---|---|
| C[C]S(C)=O.N#N | 0.8 | 21.7 |
| C[C-]1O[S+]1C.N#N | 11.1 | 32.5 |
| CC1=[N+]2N=S12(C)[O-] | 37.5 | 42.9 |
| C=S=O.CC#[N+][NH-] | 37.2 | 47.1 |
| [CH2-][S+](O)C(C)=[N+]=[N-] | 30.2 | 50.5 |
| C/N=N\C(C)=S=O | 6.2 | 50.5 |

# CC(=[N+]=[N-])[N+](=O)[O-]

| product | reaction energy (kcal/mol) | barrier (kcal/mol) |
|---|---|---|
| CC1=[N+]=NON1[O-] | 2.8 | 14.2 |
| C=C=[N+]([O-])O.N#N | -5.1 | 51.5 |
| C=C(N=N)[N+](=O)[O-] | 14.6 | 60.6 |
| CC(=[N+]=[N-])ON=O | 7.9 | 78.6 |